Computed reactions, easiest found (gas phase, electronic energies; products apart; from a machine-learned potential)

reactant: C=C[C@H](C=O)O[C@@H](N)S
product: C=CC(O)C=O.NC=S
barrier: 142 ± 3 kJ/mol
reaction energy: -6 ± 3 kJ/mol

reactant: C=C[C@H](C=O)O[C@@H](N)S
product: C=CC(C=O)OC=S.N
barrier: 151 ± 3 kJ/mol
reaction energy: 26 ± 3 kJ/mol

reactant: C=C[C@H](C=O)O[C@@H](N)S
product: C=C[C@H]1O[C@@H](N)S[C@H]1O
barrier: 162 ± 3 kJ/mol
reaction energy: -57 ± 3 kJ/mol

reactant: C=C[C@H](C=O)O[C@@H](N)S
product: C=CC(C=O)OC=N.S
barrier: 170 ± 3 kJ/mol
reaction energy: 27 ± 3 kJ/mol

* * *

reactant: C=C1C2=CCOC1CO2
product: C=C=C(C=C)OCC=O
barrier: 113 ± 2 kJ/mol
reaction energy: -69 ± 2 kJ/mol

reactant: C=C1C2=CCOC1CO2
product: C1O[C@H]2COC3=C2C[C@H]13
barrier: 176 ± 2 kJ/mol
reaction energy: 13 ± 2 kJ/mol

reactant: C=C1C2=CCOC1CO2
product: C1=C2COCC=C2OC1
barrier: 195 ± 8 kJ/mol
reaction energy: -216 ± 2 kJ/mol

* * *

reactant: C[C@H]1CC[C@](C)([SiH3])O1
product: C[C@H]1CC[C@@H](C)[SiH2]O1
barrier: 210 ± 2 kJ/mol
reaction energy: -167 ± 2 kJ/mol

reactant: C[C@H]1CC[C@](C)([SiH3])O1
product: C[C@H]1CC[C@](C)([SiH2-])[OH+]1
barrier: 251 ± 2 kJ/mol
reaction energy: 248 ± 2 kJ/mol

reactant: C[C@H]1CC[C@](C)([SiH3])O1
product: C=C([SiH3])CCC(C)O
barrier: 260 ± 2 kJ/mol
reaction energy: 38 ± 2 kJ/mol

reactant: C[C@H]1CC[C@](C)([SiH3])O1
product: C/C([SiH3])=C/CC(C)O
barrier: 272 ± 2 kJ/mol
reaction energy: 32 ± 2 kJ/mol

reactant: C[C@H]1CC[C@](C)([SiH3])O1
product: C=CCCC(C)(O)[SiH3]
barrier: 280 ± 2 kJ/mol
reaction energy: 64 ± 2 kJ/mol

reactant: C[C@H]1CC[C@](C)([SiH3])O1
product: C/C([SiH3])=C\CC(C)O
barrier: 360 ± 2 kJ/mol
reaction energy: 26 ± 2 kJ/mol

reactant: C[C@H]1CC[C@](C)([SiH3])O1
product: C/C=C\CC(C)(O)[SiH3]
barrier: 365 ± 2 kJ/mol
reaction energy: 49 ± 2 kJ/mol